Calculated start, saddle point and product (electronic energies, gas phase; machine-learned potential, ±0.7 kcal/mol)

CC1=C(F)CN=NC1C → C=C(F)/C(C)=C\C.N#N (retro-[4+2] cycloaddition)

Start (Å)
C 1.35 -1.42 0.90
C 0.22 -0.55 0.45
C -1.04 -0.94 0.32
F -1.45 -2.19 0.58
C -2.12 0.01 -0.04
N -1.83 1.41 0.38
N -0.66 1.80 0.47
C 0.48 0.89 0.15
C 0.85 1.15 -1.31
H 1.00 -2.43 1.13
H 2.11 -1.50 0.12
H 1.82 -1.01 1.78
H -2.30 0.05 -1.12
H -3.05 -0.28 0.44
H 1.30 1.25 0.78
H 1.02 2.22 -1.47
H 0.05 0.82 -1.97
H 1.75 0.60 -1.56

Saddle point (Å), 15.3 kcal/mol above the start
C 1.27 -1.40 1.22
C 0.34 -0.63 0.32
C -0.96 -1.03 0.15
F -1.38 -2.15 0.79
C -1.99 -0.17 -0.29
N -1.68 1.44 0.66
N -0.56 1.75 0.72
C 0.69 0.70 -0.06
C 0.63 1.22 -1.48
H 0.79 -2.28 1.63
H 2.16 -1.71 0.68
H 1.59 -0.76 2.04
H -1.90 0.34 -1.23
H -3.00 -0.49 -0.05
H 1.60 1.04 0.43
H 0.59 2.31 -1.49
H -0.22 0.83 -2.04
H 1.53 0.91 -2.00

Product (Å), -39.7 kcal/mol from the start
C 0.91 -0.97 1.62
C 0.35 -0.58 0.29
C -1.04 -1.01 0.04
F -1.25 -2.29 0.43
C -2.06 -0.31 -0.44
N -1.09 2.61 1.70
N 0.01 2.57 1.61
C 1.06 0.13 -0.60
C 0.65 0.56 -1.97
H 0.94 -2.06 1.73
H 1.93 -0.59 1.73
H 0.30 -0.58 2.44
H -1.92 0.72 -0.72
H -3.03 -0.77 -0.55
H 2.05 0.43 -0.29
H 0.43 1.63 -1.99
H -0.22 0.02 -2.33
H 1.47 0.40 -2.67

Changing bonds at start, saddle and product (Å; atoms numbered as listed): C5-N6 1.49, 1.90, 3.74; N7-C8 1.49, 1.81, 3.45